Lowest calculated barriers found (electronic energies, gas phase; reactants and products apart; ±0.7 kcal/mol)

reactant: CCC=C=N.NC1(N)C=CC1
product: CC[C@H](C#N)[C@@H]1CCC1(N)N
barrier: 24 kcal/mol
reaction energy: -58 kcal/mol

reactant: CCC=C=N.NC1(N)C=CC1
product: CC/C=C(\N)C1C=CC1(N)N
barrier: 34 kcal/mol
reaction energy: -33 kcal/mol

reactant: C/C(N)=C(/F)Br.NCN(O)SS
product: C[C@](N)(NCN(O)SS)[C@@H](F)Br
barrier: 49 kcal/mol
reaction energy: -21 kcal/mol

reactant: CSC1=C=CC=C(C)S1
product: CSC#C/C=C\C(C)=S
barrier: 19 kcal/mol
reaction energy: 1 kcal/mol

reactant: CSC1=C=CC=C(C)S1
product: CSC1=C2C=CC2(C)S1
barrier: 59 kcal/mol
reaction energy: 22 kcal/mol

reactant: CSC1=C=CC=C(C)S1
product: C#CC.C#CC(=S)SC
barrier: 63 kcal/mol
reaction energy: 41 kcal/mol

reactant: CSC1=C=CC=C(C)S1
product: C=S.CC1=CCC#CS1
barrier: 67 kcal/mol
reaction energy: 49 kcal/mol

reactant: S=C1S[C@H]2C[C@]1(Cl)N=CP2
product: [SH+]=C1S[C@H]2C[C@]1(Cl)N=C[P-]2
barrier: 48 kcal/mol
reaction energy: 18 kcal/mol

reactant: S=C1S[C@H]2C[C@]1(Cl)N=CP2
product: S=CSC1CC(Cl)=NC=P1
barrier: 52 kcal/mol
reaction energy: 8 kcal/mol

reactant: S=C1S[C@H]2C[C@]1(Cl)N=CP2
product: S=C(S)C1(Cl)CC=PC=N1
barrier: 53 kcal/mol
reaction energy: 16 kcal/mol

reactant: S=C1S[C@H]2C[C@]1(Cl)N=CP2
product: CC1(Cl)N=CP=CSC1=S
barrier: 93 kcal/mol
reaction energy: 19 kcal/mol

reactant: N=NC1(N)CO1.O=C1OC12CC2
product: N=N[C@]1(N[C@@]2(O)OC23CC3)CO1
barrier: 30 kcal/mol
reaction energy: -13 kcal/mol

reactant: C[C@H]1C[C@]1(F)S
product: CC1CC1=S.F
barrier: 52 kcal/mol
reaction energy: 18 kcal/mol

reactant: C[C@H]1C[C@]1(F)S
product: CCCC(F)=S
barrier: 58 kcal/mol
reaction energy: -17 kcal/mol

reactant: C[C@H]1C[C@]1(F)S
product: CC(C)C(F)=S
barrier: 59 kcal/mol
reaction energy: -18 kcal/mol

reactant: CC1=NO[C@]2(O)C[C@H]1N=N2
product: C[C@]1(N=O)[C@H]2CC(O)=NN21
barrier: 38 kcal/mol
reaction energy: 30 kcal/mol

reactant: CC1=NO[C@]2(O)C[C@H]1N=N2
product: C/C(=N/O)C1CC(=O)N=N1
barrier: 49 kcal/mol
reaction energy: -2 kcal/mol

reactant: CC1=NO[C@]2(O)C[C@H]1N=N2
product: C=C1NO[C@]2(O)C[C@H]1N=N2
barrier: 70 kcal/mol
reaction energy: 15 kcal/mol

reactant: CC1=NO[C@]2(O)C[C@H]1N=N2
product: CC1=NOC(=O)N=NC1C
barrier: 83 kcal/mol
reaction energy: 10 kcal/mol

reactant: C=CNC(=C)C.O=NC1CC1=O
product: C=C/N=C(/C)C[C@]1(O)C[C@@H]1N=O
barrier: 17 kcal/mol
reaction energy: -31 kcal/mol

reactant: C=CNC(=C)C.O=NC1CC1=O
product: C=C(C)/N=C/CO[C@H]1C[C@@H]1N=O
barrier: 42 kcal/mol
reaction energy: -20 kcal/mol

reactant: NC1=NCNO1.S=C1OC1Br
product: N[C@]12ONCN1[C@H](Br)C(=O)S2
barrier: 1 kcal/mol
reaction energy: -49 kcal/mol

reactant: NC1=NCNO1.S=C1OC1Br
product: [NH2+]=C1ONCN1[C@]1([S-])O[C@H]1Br
barrier: 4 kcal/mol
reaction energy: -7 kcal/mol

reactant: CC(=O)N[Si](C)(C)C
product: CC(=N)O[Si](C)(C)C
barrier: 22 kcal/mol
reaction energy: 3 kcal/mol

reactant: CC(=O)N[Si](C)(C)C
product: C=C(O)N[Si](C)(C)C
barrier: 67 kcal/mol
reaction energy: 25 kcal/mol

reactant: CC(=O)N[Si](C)(C)C
product: C=C=O.C[Si](C)(C)N
barrier: 78 kcal/mol
reaction energy: 42 kcal/mol

reactant: CC(=O)N[Si](C)(C)C
product: C.C[Si](C)(C)N=C=O
barrier: 85 kcal/mol
reaction energy: 4 kcal/mol

reactant: S=C1O[C@H]2N[C@H](O2)S1
product: O=C=S.O=CNC=S
barrier: 18 kcal/mol
reaction energy: -45 kcal/mol

reactant: S=C1O[C@H]2N[C@H](O2)S1
product: N=COC(=S)SC=O
barrier: 35 kcal/mol
reaction energy: -8 kcal/mol

reactant: C/C=C1\N=CCN1C
product: C/C=C1\[N-]CC=[N+]1C
barrier: 51 kcal/mol
reaction energy: 36 kcal/mol

reactant: C/C=C1\N=CCN1C
product: CCc1nccn1C
barrier: 66 kcal/mol
reaction energy: -25 kcal/mol